Isomers, calculated energies in kcal/mol (electronic energies, gas phase; best shapes found)

isomer,energy
CC(=C=CCl)C(C)C=O,0.0
C=CCOC(C)=C=CCl,18.6 ± 0.6
CC1=C=C(Cl)OCC1C,20.4 ± 0.6
C[C@H]1CO[C@@]1(C)C#CCl,24.9 ± 0.6

isomer,energy
C#C/C(C[N+](=O)[O-])=N/C,0.0
C#CC(/C=[N+](/[O-])O)=N/C,12.0 ± 0.6
C[N-]C1=C=CO[N+](=O)C1,42.0 ± 2.1

isomer,energy
C=C1CCCC/C1=N\C,0.0
C=CC/C(=N\C)C(=C)C,17.9 ± 0.6
C=N[C@]1(C(=C)C)C[C@@H]1C,26.1 ± 0.6

isomer,energy
C/N=C(/CCC#N)ON=O,0.0
C/N=C(/CCC#N)[N+](=O)[O-],7.0 ± 0.7
C=N/C(CCC#N)=[N+](/[O-])O,15.1 ± 0.7
C/N=C1/CC(C#N)ON1O,16.1 ± 0.7